Loss of hydrogen fluoride, calculated (gas phase, electronic energies; products apart; closed-shell steps only; machine-learned potential, ±3 kJ/mol)

(barrier, reaction energy; kJ/mol)
C/C=C/C(F)=C=C(O)F | C/C=C/C#CC(=O)F.F | 102 | -46
C=C(C)C(F)(NN)SC | C=C(C)/C(=[NH+]/[NH-])SC.F | 125 | +97
CC(N)(F)NCBr | C/C(N)=N\CBr.F | 143 | +46
C=CC(=C)C(C)(F)NCC | C=CC(=C)/C(C)=N\CC.F | 166 | +55
CCC1(F)CN(N)CNS1 | C/C=C1/CN(N)CNS1.F | 209 | +51
N/C(=C/P)CF | C=C(N)C=P.F | 248 | +37
C[C@@H]1P[C@@H](F)[C@H](C)N(O)[C@@H]1N | C[C@@H]1P=C[C@H](C)N(O)[C@@H]1N.F | 251 | +39
C[C@@]1(NF)CCO[C@@H]1Cl | Cl[C@H]1OCC[C@]12CN2.F | 270 | -73
C=C/C(C)=C(\C)C(F)CF | C=C/C(C)=C(\C)C(=C)F.F | 286 | +41
CC(=O)/C(C=O)=C(/C)F | C=C=C(C=O)C(C)=O.F | 322 | +112